Loss of hydrogen fluoride, calculated barrier and reaction energy (gas phase, no zero-point energy; products apart; closed-shell steps only; ±0.03 eV)

(barrier, reaction energy; eV)
CC(=S)C(O)(F)CN | CC(=S)C(=O)CN.F | 1.97 | 0.52
NC1=COCC1F | F.Nc1ccoc1 | 2.06 | -0.15
CC1=CCCSC1F | CC1=CSCC=C1.F | 2.42 | 0.38
C=C([C@H](C)O)[C@@](C)(F)CCl | C=C(/C(C)=C/Cl)C(C)O.F | 2.50 | 0.47
C[C@H](F)[C@@]1(O)N[C@H]1C | C=C[C@@]1(O)N[C@H]1C.F | 2.51 | 0.72
C=C(C)[C@](N)(P)[C@H](C)[C@@H](C)F | C=C(C)C(N)(P)/C(C)=C/C.F | 2.55 | 0.49
CS[C@H](CO)[C@H](F)/C(N)=C/S | CS/C(=C/C(N)=C/S)CO.F | 2.57 | 0.48
CC(C(=O)F)C(C)(C)C | CC(=C=O)C(C)(C)C.F | 2.58 | 1.35
CCCC(C)(F)CF | C=C(CF)CCC.F | 2.59 | 0.77
CC(C)(CCl)C(F)CCO | CC(C)(/C=C/CO)CCl.F | 2.60 | 0.61
C[C@H](CF)[C@@]1([SiH3])OCCS1 | C=C(C)C1([SiH3])OCCS1.F | 2.66 | 0.52
C[C@H](F)C[C@](C)(S)/C=C/S | C/C=C/C(C)(S)/C=C/S.F | 2.68 | 0.62
COCC(F)CBr | CO/C=C/CBr.F | 2.76 | 0.37
F[C@H]1CO[C@@H](CCl)O1 | ClCC1OC=CO1.F | 2.83 | 0.94
COCC(F)CBr | COC/C=C/Br.F | 2.87 | 0.68